Computed reactions, easiest found (gas phase, electronic energies; relative to separate molecules; products apart, ions in contact; closed-shell steps only; machine-learned potential)

FC(F)/C=C/S
- FC(F)CC=S: reaction energy -1 ± 1 kcal/mol   Ea = 57 ± 1 kcal/mol
- F/C=C/C(F)S: reaction energy +8 ± 1 kcal/mol   Ea = 62 ± 1 kcal/mol
- F.F/C=C/C=S: reaction energy +14 ± 1 kcal/mol   Ea = 69 ± 1 kcal/mol
- F.F/C=C\C=S: reaction energy +15 ± 1 kcal/mol   Ea = 70 ± 1 kcal/mol
- F.FC=C=CS: reaction energy +35 ± 1 kcal/mol   Ea = 80 ± 1 kcal/mol
- FC(F)/[C-]=C/[SH2+]: reaction energy +85 ± 1 kcal/mol   Ea = 85 ± 1 kcal/mol
- C#CC(F)F.S: reaction energy +39 ± 1 kcal/mol   Ea = 93 ± 1 kcal/mol
CCCC(=N)CN(C)C
- C=C.C=C(N)CN(C)C: reaction energy +27 ± 1 kcal/mol   Ea = 56 ± 1 kcal/mol
- CCCC1CN(C)CN1: reaction energy -4 ± 1 kcal/mol   Ea = 79 ± 2 kcal/mol
- CCC/C(N)=C\N(C)C: reaction energy +4 ± 1 kcal/mol   Ea = 85 ± 1 kcal/mol
- CCC/N=C\CN(C)C: reaction energy +12 ± 1 kcal/mol   Ea = 99 ± 2 kcal/mol
- CCC.CN(C)C=C=N: reaction energy +36 ± 1 kcal/mol   Ea = 103 ± 1 kcal/mol
CC1(C#N)NCSC(=N)O1
- C/C(C#N)=N\CSC(N)=O: reaction energy -13 ± 1 kcal/mol   Ea = 38 ± 1 kcal/mol
- C=N.CC(=O)C#N.N=C=S: reaction energy +32 ± 1 kcal/mol   Ea = 45 ± 1 kcal/mol
CS[C@@]1(C)NO[C@@](C)(O)O1
- CSC(C)(O)NOC(C)=O: reaction energy -5 ± 1 kcal/mol   Ea = 41 ± 1 kcal/mol
- CSC(C)(NO)OC(C)=O: reaction energy 0 ± 1 kcal/mol   Ea = 49 ± 1 kcal/mol
- C=C(O)ONC(C)(O)SC: reaction energy +23 ± 1 kcal/mol   Ea = 67 ± 1 kcal/mol
O=C1CC=C1S
- C=CC(S)=C=O: reaction energy +1 ± 1 kcal/mol   Ea = 30 ± 1 kcal/mol
- [OH+]=C1CC=C1[S-]: reaction energy +29 ± 1 kcal/mol   Ea = 30 ± 1 kcal/mol
- O=C1C[C@@H]2S[C@H]12: reaction energy +2 ± 1 kcal/mol   Ea = 58 ± 2 kcal/mol
- OC1=CC=C1S: reaction energy +50 ± 1 kcal/mol   Ea = 96 ± 1 kcal/mol
CC1C=CC=N1.O=C(S)Cl
- CC1C=CC=[NH+]1.O=C([S-])Cl: reaction energy -6 ± 1 kcal/mol   Ea = -4 ± 1 kcal/mol
- C[C@@H]1C[C@H](OC(=S)Cl)C=N1: reaction energy 0 ± 1 kcal/mol   Ea = 29 ± 1 kcal/mol
- C[C@@H]1[C@@H]2C=CN1[C@@](S)(Cl)O2: reaction energy +20 ± 1 kcal/mol   Ea = 40 ± 1 kcal/mol
N=C=C1ONS1
- N=C=C([O-])[S+]=N: reaction energy -40 ± 2 kcal/mol   Ea = 15 ± 2 kcal/mol
- N=C=C=[S+]N[O-]: reaction energy 0 ± 1 kcal/mol   Ea = 42 ± 2 kcal/mol
O=C(Cl)OC1=NCCC1F
- O=C(Cl)N1CCC(F)C1=O: reaction energy -18 ± 1 kcal/mol   Ea = 30 ± 1 kcal/mol
- FC1CCN=C1Cl.O=C=O: reaction energy -17 ± 1 kcal/mol   Ea = 51 ± 1 kcal/mol
- F.O=C(Cl)OC1=NCC=C1: reaction energy +7 ± 1 kcal/mol   Ea = 62 ± 1 kcal/mol
- F.O=C(Cl)OC1=CCC=N1: reaction energy +10 ± 1 kcal/mol   Ea = 71 ± 1 kcal/mol
- O=C=NCCC(F)C(=O)Cl: reaction energy -9 ± 1 kcal/mol   Ea = 86 ± 1 kcal/mol
CNS/C(=C/CS)OC(C)Cl
- C=N.CC(Cl)OC(=S)CCS: reaction energy 0 ± 1 kcal/mol   Ea = 38 ± 1 kcal/mol
- C=CCl.CNSC(=O)CCS: reaction energy +1 ± 1 kcal/mol   Ea = 48 ± 1 kcal/mol
- CN/[S+]=C(\CC[S-])OC(C)Cl: reaction energy +43 ± 2 kcal/mol   Ea = 53 ± 2 kcal/mol
- CC(Cl)OC(=S)/C=C/S.CN: reaction energy -2 ± 1 kcal/mol   Ea = 64 ± 1 kcal/mol
- CNS[C@@H](O[C@@H](C)Cl)[C@@H]1CS1: reaction energy -2 ± 1 kcal/mol   Ea = 66 ± 1 kcal/mol
CC[C@@]1(O)OCN[C@@H]1OC
- C=NC(OC)C(O)(O)CC: reaction energy +10 ± 1 kcal/mol   Ea = 53 ± 1 kcal/mol
- CC/C(O)=C(/NCO)OC: reaction energy +17 ± 1 kcal/mol   Ea = 89 ± 1 kcal/mol
- CC.COC1NCOC1=O: reaction energy +7 ± 1 kcal/mol   Ea = 92 ± 1 kcal/mol
C/N=C/[C@@H](O)[C@H](C)N
- CN[C@@H]1O[C@H]1[C@H](C)N: reaction energy +15 ± 1 kcal/mol   Ea = 43 ± 1 kcal/mol
- CN[C@@H]1N[C@@H](C)[C@@H]1O: reaction energy +13 ± 1 kcal/mol   Ea = 63 ± 1 kcal/mol
- CN/C=C(/O)C(C)N: reaction energy +6 ± 1 kcal/mol   Ea = 74 ± 1 kcal/mol
- C/N=C/C=C(/C)N.O: reaction energy 0 ± 1 kcal/mol   Ea = 76 ± 1 kcal/mol
- C=CC(O)/C=N/C.N: reaction energy +19 ± 1 kcal/mol   Ea = 78 ± 1 kcal/mol
- C=NC.CC(N)C=O: reaction energy +21 ± 1 kcal/mol   Ea = 102 ± 1 kcal/mol
CSB[C@@](C)(CO)[C@@H](C)Cl
- C=C(C)C(C)Cl.CSBO: reaction energy -18 ± 1 kcal/mol   Ea = 26 ± 1 kcal/mol
- C=CC(C)(BSC)CO.Cl: reaction energy +21 ± 1 kcal/mol   Ea = 51 ± 1 kcal/mol